Calculated reactions and barriers (electronic energies, gas phase; relative to separate molecules; products in contact; from a machine-learned potential)

reactant: NCC=[C:1]=[O:2].c1c[nH:4][cH:3]n1
product: NC/C=[C:1](/[OH:2])[CH:3]1N=CC=[N:4]1
bonds: broken N4–H5; formed C1–C3, O2–H5
barrier: 37 ± 1 kcal/mol
reaction energy: 1 ± 1 kcal/mol

reactant: NC[CH:1]=[C:2]=O.c1n[cH:3]c[nH:4]1
product: NC[CH2:1][C:2](=O)[CH:3]1C=[N:4]C=N1
bonds: broken N4–H5; formed C1–H5, C2–C3
barrier: 41 ± 1 kcal/mol
reaction energy: -12 ± 1 kcal/mol

reactant: NC[CH:1]=[C:2]=O.c1c[nH:4][cH:3]n1
product: NC[CH2:1][C:2](=O)[CH:3]1N=CC=[N:4]1
bonds: broken N4–H5; formed C1–H5, C2–C3
barrier: 42 ± 1 kcal/mol
reaction energy: -9 ± 1 kcal/mol

reactant: CCC=[C:1]=[O:2].[O+](=[CH2:3])[O-:4]
product: CC/C=[C:1]1\[O:2][CH2:3]O[O:4]1
bonds: formed C1–O4, O2–C3
barrier: -3 ± 1 kcal/mol
reaction energy: -54 ± 1 kcal/mol

reactant: CCC=[C:1]=[O:2].[O+](=[CH2:3])[O-:4]
product: CC/C=[C:1]1/[O:2][CH2:3]O[O:4]1
bonds: formed C1–O4, O2–C3
barrier: -3 ± 1 kcal/mol
reaction energy: -54 ± 1 kcal/mol

reactant: CC[CH:1]=[C:2]=O.[O+](=[CH2:3])[O-:4]
product: CC[CH:1]1[C:2](=O)[O:4]O[CH2:3]1
bonds: formed C1–C3, C2–O4
barrier: 1 ± 1 kcal/mol
reaction energy: -84 ± 1 kcal/mol

reactant: CC[CH:1]=C=O.[O+](=[CH2:2])[O-:3]
product: CC[C:1](=C=O)[CH2:2]O[OH:3]
bonds: broken C1–H4; formed C1–C2, H4–O3
barrier: 1 ± 1 kcal/mol
reaction energy: -53 ± 1 kcal/mol

reactant: CC[CH:1]=[C:2]=O.[O+](=[CH2:3])[O-:4]
product: CC[CH:1]1[C:2](=O)[CH2:3]O[O:4]1
bonds: formed C1–O4, C2–C3
barrier: 10 ± 1 kcal/mol
reaction energy: -69 ± 1 kcal/mol

reactant: C(=[O:3])[OH:4].COC=[C:1]=[O:2]
product: CO/C=[C:1](\[OH:2])[O:3]C=[O:4]
bonds: broken O4–H5; formed C1–O3, O2–H5
barrier: 6 ± 1 kcal/mol
reaction energy: -17 ± 1 kcal/mol

reactant: CO[CH:1]=C=[O:2].O[CH:4]=[O:3]
product: CO[C:1]#C[O:2][CH:4](O)[OH:3]
bonds: broken C1–H5; formed O2–C4, H5–O3
barrier: 46 ± 1 kcal/mol
reaction energy: 29 ± 1 kcal/mol

reactant: CO[CH:1]=[C:2]=O.O=[CH:3]O
product: CO[CH:1]([CH:2]=O)[C:3](=O)O
bonds: broken C3–H4; formed C1–C3, C2–H4
barrier: 51 ± 1 kcal/mol
reaction energy: -35 ± 1 kcal/mol

reactant: N=[C:1]1[SiH2]C[CH:3]=C=[N:2]1
product: N=[C:1]1[SiH2]C[CH:3]1C#[N:2]
bonds: broken C1–N2; formed C1–C3
barrier: 30 ± 2 kcal/mol
reaction energy: -27 ± 1 kcal/mol

reactant: N=C1N=[C:1]=[CH:2][CH2:3][SiH2:4]1
product: N=C1N=[CH:1][C:2](=[CH2:3])[SiH2:4]1
bonds: broken C2–H5, C3–Si4; formed C1–H5, C2–Si4
barrier: 63 ± 1 kcal/mol
reaction energy: -29 ± 1 kcal/mol

reactant: C=C[CH:3]=[CH2:4].O=[C:2]=[CH:1]F
product: C=C[C@H:3]1[C@H:1](F)[C:2](=O)[CH2:4]1
bonds: formed C1–C3, C2–C4
barrier: 9 ± 1 kcal/mol
reaction energy: -38 ± 1 kcal/mol

reactant: C[N+](=[CH2:3])[O-:4].O=C=CO[c:1]1cccc[cH:2]1
product: CN1[CH2:3][C@@:1]2(OC=C=O)C=CC=C[C@H:2]2[O:4]1
bonds: formed C1–C3, C2–O4
barrier: 28 ± 1 kcal/mol
reaction energy: 2 ± 1 kcal/mol

reactant: C=[N+](C)[O-:4].O=[C:2]=[CH:1][O:3]c1ccccc1
product: C=[N+](C)[O:4]/[CH:1]=[C:2](\[O-])[O:3]c1ccccc1
bonds: broken C1–O3; formed C1–O4, C2–O3
barrier: 37 ± 1 kcal/mol
reaction energy: -5 ± 1 kcal/mol

reactant: C=[N+](C)[O-:3].O=C=C[O:1][c:2]1ccccc1
product: C=[N+](C)[O:3][c:2]1ccccc1.O=C=C[O-:1]
bonds: broken O1–C2; formed C2–O3
barrier: 59 ± 2 kcal/mol
reaction energy: 38 ± 2 kcal/mol